Addition, calculated (electronic energies, gas phase; relative to separate molecules; closed-shell steps only; ±0.8 kcal/mol)

reaction energy, barrier in kcal/mol
C=CC(S)C=S.CCC(C)(C)N | CCC(C)(C)NCCC(S)C=S | -16.6 | 47.3
Fn1sccc1=S.N[C@@H]1O[C@@H](O)O1 | O[C@@H]1O[C@@H](N[C@H]2C=C(S)N(F)S2)O1 | -6.5 | 52.5
C=C(S)C(N)S.CB1CNC1 | CB1CN(C[C@H](S)[C@@H](N)S)C1 | -23.7 | 43.9
C#COC1CS1.NC(O)CCl | C=C(O[C@H](N)CCl)O[C@H]1CS1 | -44.5 | 44.2
N#CCP.O/C=C(\Cl)CO | N=C(CP)OC/C(Cl)=C/O | -9.6 | 56.6
NCC/N=N/N.NOC1CC=N1 | NCCN(NN)C1CC(ON)=N1 | -8.4 | 47.3